Lowest calculated barriers found (electronic energies, gas phase; products apart; closed-shell steps only; ±0.6 kcal/mol)

Reactions of CCC(=C=S)[Si](C)(C)F

| product | barrier (kcal/mol) | reaction energy (kcal/mol) | kind |
|---|---|---|---|
| CCC#CS[Si](C)(C)F | 27.2 | 3.2 | [1,3] shift of a group |
| C=C.C[Si](C)(F)C#CS | 55.2 | 39.5 | loss of ethylene |
| C/C=C(/C=S)[Si](C)(C)F | 64.5 | 1.6 | [1,3] hydrogen shift |

* * *

Reactions of CC1(C)CC(=O)C(=O)C(=S)C1

| product | barrier (kcal/mol) | reaction energy (kcal/mol) | kind |
|---|---|---|---|
| C=C(C)CC(=S)C(=O)C(=C)O | 62.5 | 18.6 |  |
| CC1(C)C=C(O)C(=O)C(=S)C1 | 69.0 | -5.1 | [1,3] hydrogen shift |
| CC1(C)C=C2SC2(O)C(=O)C1 | 75.7 | 23.6 |  |
| CC12CSC(=C(O)C(=O)C1)C2 | 81.3 | 14.4 |  |
| CC(=O)C(=O)C(=S)C=C(C)C | 104.0 | 9.6 |  |

* * *

Reactions of CO[C@@H]1NC[C@H](Br)S1

| product | barrier (kcal/mol) | reaction energy (kcal/mol) | kind |
|---|---|---|---|
| CO/C=N/CC(S)Br | 38.6 | 5.5 |  |
| Br.COC1NC=CS1 | 43.3 | 14.9 | loss of hydrogen bromide |
| BrC1CN=CS1.CO | 54.5 | 10.0 | loss of methanol |
| COC1[NH2+]C[C-](Br)S1 | 73.7 | 66.9 | hydrogen shift |
| CSC(Br)CNC=O | 73.8 | -17.4 |  |

* * *

Reactions of CC(=C=CS)CC(C)=C=NS

| product | barrier (kcal/mol) | reaction energy (kcal/mol) | kind |
|---|---|---|---|
| C[C@]1(/C=N\S)C[C@@]1(C)C#CS | 46.8 | -1.4 |  |
| CC(=C=NS)CC(C)C1=CS1 | 54.7 | 15.8 |  |